Reactions found by calculation (gas phase, electronic energies; reactants and products apart; closed-shell steps only)

C/[C:3](BN)=[CH:4]/O.[nH]1ossc([SH:1])[cH:2]1>>C[C@H:3](BN)[C@@H:4](O)[C@H:2]1NOSSC1=[S:1]
broken S1–H5; formed C2–C4, H5–C3
energy change -13.6 ± 0.9 kcal/mol; barrier 24.8 ± 0.9 kcal/mol

C/[C:3](BN)=[CH:4]/O.[nH]1ossc([SH:1])[cH:2]1>>C[C@@:3](BN)([C@H:2]1NOSSC1=[S:1])[CH2:4]O
broken S1–H5; formed C2–C3, H5–C4
energy change -11.9 ± 0.9 kcal/mol; barrier 30.1 ± 1.0 kcal/mol

C/[C:3](BN)=[CH:4]/O.S[c:1]1c[nH:2]oss1>>C[C@H:3](BN)[C@@H:4](O)[C@@:1]1(S)C=[N:2]OSS1
broken N2–H5; formed C1–C4, H5–C3
energy change -15.4 ± 0.9 kcal/mol; barrier 35.0 ± 0.9 kcal/mol

O=CN(O)C([O:3][CH2:2][CH3:1])=[O:4]>>O=CN(O)C(=[O:3])[OH:4].[CH2:1]=[CH2:2]
broken C1–H5, C2–O3; formed O4–H5
energy change 18.9 ± 0.6 kcal/mol; barrier 55.8 ± 0.6 kcal/mol

C[CH2:1][O:2][C:3](=O)[N:4](O)C=[O:5]>>C[CH2:1][O:5]/C=[N:4]/O.O=[C:3]=[O:2]
broken C1–O2, C3–N4; formed C1–O5
energy change 1.3 ± 0.6 kcal/mol; barrier 63.8 ± 0.7 kcal/mol

C[CH2:1][O:2][C:3](=O)[N:4](O)C=O>>C[CH2:1][N:4](O)C=O.O=[C:3]=[O:2]
broken C1–O2, C3–N4; formed C1–N4
energy change -10.4 ± 0.6 kcal/mol; barrier 78.5 ± 0.6 kcal/mol

CN[C:1](N(C)[PH2:3])=[O:2]>>CN[C:1]1([OH:2])N(C)[PH:3]1
broken P3–H4; formed C1–P3, O2–H4
energy change 39.6 ± 0.5 kcal/mol; barrier 47.2 ± 0.5 kcal/mol

C[NH:1]C(=O)[N:2](C)P>>C/[N:1]=C(\[O-])[NH+:2](C)P
broken N1–H3; formed N2–H3
energy change 34.0 ± 0.5 kcal/mol; barrier 49.8 ± 0.5 kcal/mol

CN(P)C([NH:1]C)=[O:2]>>CN(P)/C(=[N:1]\C)[OH:2]
broken N1–H3; formed O2–H3
energy change 21.0 ± 0.5 kcal/mol; barrier 51.7 ± 0.5 kcal/mol

CNC(=[O:1])[N:2](P)[CH3:3]>>CN/C([O:1][CH3:3])=[N:2]\P
broken N2–C3; formed O1–C3
energy change 20.4 ± 0.5 kcal/mol; barrier 72.9 ± 0.5 kcal/mol

CN[C:1](=O)[N:2](C)[PH2:3]>>CN[CH:1]=O.C[N:2]=[PH:3]
broken C1–N2, P3–H4; formed C1–H4
energy change 37.5 ± 0.5 kcal/mol; barrier 89.3 ± 0.5 kcal/mol

C/[CH:1]=C1/S[C:4](Cl)=C[CH2:3][O:2]1>>C[C@@H:1]1C(=[O:2])S[C@:4]1(Cl)C=[CH2:3]
broken O2–C3; formed C1–C4
energy change -16.1 ± 0.6 kcal/mol; barrier 34.5 ± 0.6 kcal/mol

C/[CH:1]=C1\OC[CH:2]=C(Cl)S1>>C[C@@H:1]1C2=[S+][C-](Cl)[C@@H:2]1CO2
formed C1–C2
energy change 47.2 ± 2.1 kcal/mol; barrier 57.8 ± 0.7 kcal/mol

Cl[C:4]1=[CH:3]CO/[C:2](=C\[CH3:1])S1>>Cl[C@:4]12S[C@@:2]1(C=[CH2:1])OC[CH2:3]2
broken C1–H5; formed C2–C4, C3–H5
energy change -3.8 ± 0.6 kcal/mol; barrier 59.8 ± 0.6 kcal/mol